Loss of propene: 9 computed examples (gas phase, no zero-point energy; products apart; closed-shell steps only; machine-learned potential, ±0.6 kcal/mol)

(reaction energy; kcal/mol)
C=CCC(O)N(CS)C(=C)C>>C=C(C)N(C=O)CS.C=CC  -2
CC(C)C1(C)C[SiH2]N=N1>>C=CC.CC1=NN[SiH2]C1  8
C=CCC(C)(C)N(C)C>>C=C(C)N(C)C.C=CC  16
CCCC(O)(C#N)C=O>>C=CC.N=C=C(O)C=O  45
CCCN(C)SC>>C=CC.CNSC  20
C=C(F)C(=C)C(C)C>>C=C=C(C)F.C=CC  42
C=C(C)C(O)(P)OCCl>>C=CC.O=C(P)OCCl  3
CC(C)[Si@](C)(O)[C@@H](C)O>>C=CC.C[C@@H](O)[Si@@H](C)O  31
C/C=C/[C@]1(CC)N[C@H]1C>>C=CC.CCC1=NC1C  29